Reactions found by calculation (electronic energies, gas phase; products apart; machine-learned potential)

COC(Br)B(S)C(=[O:1])[O:2][CH2:3][OH:4] → COC(Br)B(S)C([OH:1])=[O:2].[CH2:3]=[O:4] (loss of formaldehyde): broken O2–C3, O4–H5; formed O1–H5; barrier 102 ± 3 kJ/mol   ΔE = 88 ± 3 kJ/mol

---

N[C@H]1[SiH2]S[N:1]2[CH2:2][C@@H:3]12 → NC1[SiH2]S[N:1]=[C:3]1[CH3:2] (rearrangement): broken N1–C2, C3–H4; formed C2–H4; barrier 226 ± 9 kJ/mol   ΔE = -104 ± 2 kJ/mol

C1[C@@H]2N1S[SiH2:3][C@@H:2]2[NH2:1] → C1C([CH:2]=[NH:1])N1S[SiH3:3] (rearrangement): broken N1–H4, C2–Si3; formed Si3–H4; barrier 302 ± 2 kJ/mol   ΔE = 75 ± 2 kJ/mol

[SiH2]1SN2[CH2:2][C@H:3]2[C@H]1[NH2:1] → [SiH2]1SN([CH3:2])[C@@H:3]2[C@H]1[NH:1]2 (rearrangement): broken N1–H4, C2–C3; formed N1–C3, C2–H4; barrier 369 ± 2 kJ/mol   ΔE = 19 ± 2 kJ/mol